Substituent effects on [R]CSSCC(=O)O, calculated (gas phase, no zero-point energy; products apart; closed-shell steps only; lowest routes found)

R = methoxy: COCSSCC(=O)O → COCS.O=C(O)C=S

barrier, reaction energy (kJ/mol)
H: 242 ± 2, 132 ± 2
aminomethyl: 243 ± 3, 132 ± 3
carboxymethyl: 258 ± 3, 128 ± 3
phenoxy: 260 ± 4, 133 ± 4
methoxy: 264 ± 3, 125 ± 3
carbamoyl: 269 ± 3, 136 ± 3